Lowest calculated barriers found (electronic energies, gas phase; reactants and products apart; closed-shell steps only; from a machine-learned potential)

# C#C/C=C(\F)Br.CN(O)C=O

| product | reaction energy (kcal/mol) | barrier (kcal/mol) | kind |
|---|---|---|---|
| C#CCC(F)(Br)ON(C)C=O | -22.4 ± 0.8 | 51.8 ± 0.8 | addition |

# C#CC(=O)NN(C)C(C)CC

| product | reaction energy (kcal/mol) | barrier (kcal/mol) | kind |
|---|---|---|---|
| C#CC(=N)O.C=NC(C)CC | 2.9 ± 0.8 | 61.1 ± 0.8 |  |
| C#CC(N)=O.C=NC(C)CC | -8.1 ± 0.8 | 80.5 ± 2.2 |  |